[1,3] hydrogen shift, calculated (gas phase, electronic energies; closed-shell steps only; from a machine-learned potential)

reaction energy in kJ/mol
CC1=C=C(O)OCC1N → CC1=CC(=O)OCC1N: -242 ± 3
CC(C)(O)OC(=N)O → CC(C)(O)OC(N)=O: -86 ± 2
CN1C=CCC=C1O → C[NH+]1C=CCC=C1[O-]: 88 ± 2
CS(=O)/C=C/OCO → [CH2-][S+](O)/C=C/OCO: 120 ± 2
CS(=O)CO/C=C\C=O → [CH2-][S+](O)CO/C=C\C=O: 108 ± 3
CN(C)NC(C)(O)CN=S → CN(C)NC(C)(O)/C=N\S: -63 ± 9
CS(=O)/C=C/OCN → C[S+](O)/[C-]=C/OCN: 154 ± 2
CSN(C)C(C)=O → C=C(O)N(C)SC: 93 ± 2
CCO/C=C/CN → CCO/C=[C-]/C[NH3+]: 277 ± 2
C=C=C(C)OCCl → C=CC(=C)OCCl: -52 ± 2
C=C(C)CO/C=C/C=O → C=C(C)COC=C=CO: 115 ± 2
CC(C)(C)OC1=[NH+]C(=O)C(O)=C1 → CC(C)(C)OC1=[NH+]C(=O)C(=O)C1: 30 ± 4
OCCCO/C=C/Cl → OCCC[OH+]/C=[C-]/Cl: 327 ± 2
C=C(F)C(C)Cl → C/C(F)=C(\C)Cl: -5 ± 2
CO/C=C/c1ccco1 → COC=C=C1CC=CO1: 145 ± 2